Lowest calculated barriers found (gas phase, electronic energies; relative to separate molecules; products apart, ions in contact; closed-shell steps only)

C#N.COC(=O)OCP(C)C

| product | barrier (kcal/mol) | reaction energy (kcal/mol) |
|---|---|---|
| COC(=O)OC(C=N)P(C)C | 92.6 ± 0.8 | -9.9 ± 0.8 |
| C/C=N\P(C)COC(=O)OC | 103.2 ± 0.8 | -9.6 ± 0.8 |


C#N.COC(=O)OCCl

| product | barrier (kcal/mol) | reaction energy (kcal/mol) |
|---|---|---|
| COC(=O)/N=C\OCCl | 63.3 ± 0.6 | -3.6 ± 0.6 |
| CO.N#CC(=O)OCCl | 64.4 ± 0.6 | 14.5 ± 0.6 |
| COC(=O)C#N.OCCl | 65.3 ± 0.6 | 7.8 ± 0.6 |
| N=CCOC(=O)OCCl | 80.8 ± 0.7 | -6.0 ± 0.6 |


C#N.C=CCCOC(=O)OC

| product | barrier (kcal/mol) | reaction energy (kcal/mol) |
|---|---|---|
| C=NC/C=C/COC(=O)OC | 43.4 ± 0.8 | -0.7 ± 0.8 |


C#N.COC(=O)OC[N+](=O)[O-]

| product | barrier (kcal/mol) | reaction energy (kcal/mol) |
|---|---|---|
| COC(=O)OCN1OC=NO1 | 41.6 ± 0.8 | 25.7 ± 0.8 |
| C#[N+]COC(=O)OC.O=N[O-] | 76.9 ± 2.1 | 55.5 ± 0.8 |


C#N.COC(=O)OCOC(C)=O

| product | barrier (kcal/mol) | reaction energy (kcal/mol) |
|---|---|---|
| COC(O)(C#N)OCOC(C)=O | 48.2 ± 0.8 | 9.6 ± 0.8 |
| C/N=C\OC(=O)OCOC(C)=O | 74.7 ± 0.9 | -8.1 ± 0.8 |


C#N.CCCOC(=O)OC

| product | barrier (kcal/mol) | reaction energy (kcal/mol) |
|---|---|---|
| CCCOC(O)(C#N)OC | 46.3 ± 0.7 | 9.1 ± 0.7 |
| COC(=O)OCC(C)C=N | 94.3 ± 0.8 | -8.1 ± 0.7 |
| CCC(C=N)OC(=O)OC | 95.5 ± 0.7 | -8.9 ± 0.7 |